Computed activation energies (gas phase, electronic energies; closed-shell steps only; from a machine-learned potential)

reaction, barrier (kcal/mol)
CC1=CC2CCC=C1S2>>C=C/C=C(/C)C(=S)C=C,34 ± 1
CC1=CC2CCC=C1S2>>C[C@]12[C]S[C@@H]3CC[C@H]1[C@@H]32,45 ± 1
CC1=CC2CCC=C1S2>>Cc1ccsc1C1CC1,45 ± 2
CC1=CC2CCC=C1S2>>CC1=C2C=CCC(C1)S2,55 ± 1
CC1=CC2CCC=C1S2>>CC1=C2S[C@H](C1)[C@H]1C[C@@H]21,73 ± 1
CC1CC=C1C(F)=C=O>>C=C/C(=C/C)C(F)=C=O,34 ± 1
CC1CC=C1C(F)=C=O>>CC1CC=C=C(F)C1=O,65 ± 1
CC1CC=C1C(F)=C=O>>CC1C=C/C1=C(/F)C=O,72 ± 1
CS[C@]1(N)C[C@@]1(C)F>>CS[C@]1([NH3+])[CH-][C@@]1(C)F,64 ± 1
CS[C@]1(N)C[C@@]1(C)F>>CC1(F)CC1=N.CS,66 ± 1
CS[C@]1(N)C[C@@]1(C)F>>C=C1CC1(N)SC.F,68 ± 1
CS[C@]1(N)C[C@@]1(C)F>>CSC1(N)C=C1C.F,71 ± 1
C/C(=N\C=O)C(Cl)C#N>>C=C(/N=C\O)C(Cl)C#N,33 ± 1
C/C(=N\C=O)C(Cl)C#N>>C/C(NC=O)=C(/Cl)C#N,58 ± 1
CCC(O)NN>>CCC=O.NN,43 ± 1
CCC(O)NN>>CC/C=N/N.O,53 ± 1
CCC(O)NN>>C/C=C/NN.O,56 ± 1
CCC(O)NN>>CC[C-](O)N[NH3+],75 ± 1
CCC(O)NN>>CC.NNC=O,83 ± 1
BC1(O)COC1=O>>O=C1BC(O)CO1,6 ± 1
BC1(O)COC1=O>>BOCC(O)=C=O,17 ± 1
BC1(O)COC1=O>>BC(=C)O.O=C=O,31 ± 1